Calculated reactions (gas phase, electronic energies; relative to separate molecules; closed-shell steps only; machine-learned potential)

**C/N=C(/F)OC**
* C.C=NC(=O)F, Ea = 67 ± 1 kcal/mol  (loss of methane)
* C/N=C/F.C=O, Ea = 99 ± 1 kcal/mol  (loss of formaldehyde)


**C#C/C=C\S.C=CC(C)(N)Cl**
* C#C[C@@H](C=S)CC[C@@](C)(N)Cl, Ea = 30 ± 1 kcal/mol  (addition)
* C[C@@](N)(Cl)[C@H]1CC=C1/C=C\S, Ea = 33 ± 2 kcal/mol  ([2+2] cycloaddition)
* C[C@@](N)(Cl)[C@H]1CC=C=C[C@@H]1S, Ea = 33 ± 1 kcal/mol  ([4+2] cycloaddition)
* C/C(N)=C\CC(/C=C\S)=C\Cl, Ea = 39 ± 1 kcal/mol


**C[C@@]12C[C@]1(S)N=NS2**
* C[C@@]12C[C@]1([S-])[NH+]=NS2, Ea = 37 ± 1 kcal/mol  ([1,3] hydrogen shift)
* CC1(C)SN=NC1=S, Ea = 64 ± 1 kcal/mol


**C/C=C1/CCC(CC)O1**
* C/C=C\CCC(=O)CC, Ea = 56 ± 1 kcal/mol
* C/C=C(\O)CC/C=C/C, Ea = 67 ± 1 kcal/mol
* C/C=C/CCC(=O)CC, Ea = 84 ± 1 kcal/mol
* CC=C=CCC(O)CC, Ea = 91 ± 1 kcal/mol


**CCSO.N=C([SiH3])CO**
* CCSOC(N)([SiH3])CO, Ea = 32 ± 1 kcal/mol  (addition)
* CCS.N=C(CO)[SiH2]O, Ea = 42 ± 1 kcal/mol


**N=C1CCC1(F)C=O**
* N#CCC/C(F)=C/O, Ea = 35 ± 1 kcal/mol
* N=C=CC/C(F)=C\O, Ea = 55 ± 1 kcal/mol
* CCC(=N)C(F)=C=O, Ea = 55 ± 2 kcal/mol
* C=CC(=N)/C(F)=C\O, Ea = 62 ± 2 kcal/mol
* C=C.N=C=C(F)C=O, Ea = 64 ± 1 kcal/mol  (retro-[2+2] cycloaddition)
* F.N#CCCC=C=O, Ea = 71 ± 1 kcal/mol  (loss of hydrogen fluoride)
* CCC(F)(C#N)C=O, Ea = 86 ± 1 kcal/mol


**F[C@@]12C[C@@H](NO1)N2**
* C=C(F)/[NH+]=C\N[O-], Ea = 37 ± 1 kcal/mol
* NC1(F)CC=NO1, Ea = 54 ± 1 kcal/mol


**C/N=C/SN.CC1CCPC1**
* CN[C@@H](SN)[C@@H]1C[C@H](C)CP1, Ea = 85 ± 1 kcal/mol  (addition)